Easiest reactions found, calculated (gas phase, electronic energies; relative to separate molecules; products apart, ions in contact; closed-shell steps only)

Start: C#N.O=C(O)CCOP(=O)(O)O

| product | barrier (kcal/mol) | reaction energy (kcal/mol) |
|---|---|---|
| N=COP(=O)(O)OCCC(=O)O | 22 ± 1 | -4 ± 1 |


Start: C#CC(O)CS.C=C(F)C(C)N

| product | barrier (kcal/mol) | reaction energy (kcal/mol) |
|---|---|---|
| C#C[C@@H](CS)O[C@@](C)(F)[C@H](C)N | 50 ± 1 | -25 ± 1 |


Start: C=CN(C)C.O=P(O)(O)OCO

| product | barrier (kcal/mol) | reaction energy (kcal/mol) |
|---|---|---|
| CC=[N+](C)C.O=P([O-])(O)OCO | 4 ± 1 | -9 ± 1 |
| CN(C)CCOP(=O)(O)OCO | 54 ± 1 | -8 ± 1 |


Start: NC(=O)COP(=O)(O)O.S

| product | barrier (kcal/mol) | reaction energy (kcal/mol) |
|---|---|---|
| NC1(S)COP(O)(O)(O)O1 | 27 ± 1 | 15 ± 1 |


Start: C=C(C)C[C@@H](CO)[Si@@H](N)CC

| product | barrier (kcal/mol) | reaction energy (kcal/mol) |
|---|---|---|
| C=C(C)CC(=C)[SiH](N)CC.O | 70 ± 1 | 10 ± 1 |
| CC[Si@H](N)[C@@H]1COC[C@@H](C)C1 | 74 ± 1 | -10 ± 1 |
| C=C(C)CC[SiH](N)CC.C=O | 92 ± 1 | 20 ± 1 |


Start: B[C@@H](N)C[C@@H](O)CC

| product | barrier (kcal/mol) | reaction energy (kcal/mol) |
|---|---|---|
| [BH3-][C@H](C=[NH2+])[C@@H](O)CC | 20 ± 1 | 4 ± 1 |
| CCC=O.[NH3+]C1[BH2-]C1 | 42 ± 1 | 39 ± 1 |
| CC[C@H](O)[C@@H]1[BH2-][C@H]1[NH3+] | 54 ± 1 | 21 ± 1 |
| BC(N)C/C=C/C.O | 73 ± 1 | 13 ± 1 |


Start: CCC1=C=CC=C1SC

| product | barrier (kcal/mol) | reaction energy (kcal/mol) |
|---|---|---|
| CSC1=CC=CC12CC2 | 18 ± 1 | -58 ± 1 |
| CCC#C/C=C\[C]SC | 21 ± 1 | 5 ± 1 |
| CCC1=C(SC)C=C=C1 | 59 ± 2 | -2 ± 2 |
| CCC1=C=C(SC)C=C1 | 64 ± 2 | -2 ± 2 |


Start: C/C=C(/N)N(N)PN(N)CN

| product | barrier (kcal/mol) | reaction energy (kcal/mol) |
|---|---|---|
| C/C=C(/N)N([NH3+])[P-]N(N)CN | 49 ± 1 | 40 ± 1 |
| CCC(=N)N(N)PN(N)CN | 60 ± 1 | -9 ± 1 |